Easiest reactions found, calculated (gas phase, no zero-point energy; products apart; closed-shell steps only; from a machine-learned potential)

reaction, barrier, reaction energy (kcal/mol)
CC/C(N)=C\ON >> CCC(=N)CON  62.5 ± 0.5  -3.0 ± 0.5
C=C(C)C(O)F >> C=C(C)C=O.F  41.2 ± 0.4  +6.4 ± 0.4
C=C(C)C(O)F >> CC1(C)OC1F  63.7 ± 0.4  +10.0 ± 0.4
C=C(C)C(O)F >> C=C(C)C(=O)F.[H][H]  86.4 ± 0.4  +12.6 ± 0.4
CC(=O)CSC(=O)CN(C)C >> C/C(O)=C/SC(=O)CN(C)C  37.1 ± 0.8  +9.6 ± 0.8
CC(=O)CSC(=O)CN(C)C >> CC1=CSC(O)(CN(C)C)O1  44.3 ± 0.8  +9.7 ± 0.8
CC(=O)CSC(=O)CN(C)C >> CN(C)/C=C1\OC(C)(O)CS1  49.5 ± 0.8  +11.6 ± 0.8
CC(=O)CSC(=O)CN(C)C >> C=C1CSC(O)(CN(C)C)O1  56.1 ± 0.8  +15.5 ± 0.8
CC(=O)CSC(=O)CN(C)C >> C/C(O)=C\SC(=O)CN(C)C  65.3 ± 0.8  +10.2 ± 0.8
CC(=O)CSC(=O)CN(C)C >> C=C(O)CSC(=O)CN(C)C  73.4 ± 0.8  +8.7 ± 0.8
CC(=O)CSC(=O)CN(C)C >> C.CN(C)CC(=O)SC=C=O  90.0 ± 0.8  +28.8 ± 0.8
CC(=O)CSC(=O)CN(C)C >> CC(=O)CSCC(=O)N(C)C  94.1 ± 0.8  -10.6 ± 0.8
CC(=O)CSC(=O)CN(C)C >> C=C=O.CSC(=O)CN(C)C  94.2 ± 0.8  +27.6 ± 0.8
C/C=C(/C=N/N)OS >> CC/C(=C\N=[NH2+])O[S-]  32.3 ± 0.6  +8.5 ± 0.6
C/C=C(/C=N/N)OS >> CC1C(OS)=CN1N  42.2 ± 0.6  +23.6 ± 0.6
C/C=C(/C=N/N)OS >> C/C=C(/CN=[NH2+])O[S-]  42.2 ± 2.1  +39.2 ± 2.1
C/C=C(/C=N/N)OS >> C/C=C(/C#N)OS.N  58.6 ± 0.6  -15.6 ± 0.6